[1,3] shift of a group: 10 computed examples (electronic energies, gas phase; closed-shell steps only)

barrier in eV
C#COC1CN(C)C1 | CN1CC(C=C=O)C1 | 2.74 ± 0.02
OCOC(=S)OC(=S)Br | O=C(Br)SC(=S)OCO | 1.13 ± 0.03
C#CC(F)(C#CC)N=C | C#CC(=C=C(C)F)N=C | 2.24 ± 0.03
O=C1CP1C#CF | O=C1CP=C=C1F | 1.18 ± 0.02
C/C(S)=C1/CC1O | C=C1[C@@H](O)[C@@]1(C)S | 1.62 ± 0.09
COC=C=C(S)C1CC1 | C/C(C=O)=C(\S)C1CC1 | 2.79 ± 0.03
ONC1=C(Cl)OCC1 | O=C(Cl)C1(NO)CC1 | 2.08 ± 0.09
CC(=C=O)[C@@]1(O)CN[C@@H]1C | CC1=C(O)C(C)NCC1=O | 2.16 ± 0.03
CC(Cl)C(=C=O)N(C)O | CC(=O)/C(=N/O)C(C)Cl | 2.81 ± 0.03
O=C1CP1C#CF | O=C1CC(F)=C=P1 | 1.71 ± 0.09